[R]C=C=C with methaniminium (addition): computed barriers against R (gas phase, electronic energies; relative to the pair in contact; lowest routes found; from a machine-learned potential, ±0.5 kcal/mol)

R = vinyl: C=C=CC=C.C=[NH2+] → C=CC#CCC[NH3+]

| R | barrier (kcal/mol) | reaction energy (kcal/mol) |
|---|---|---|
| H | 12.0 | -25.7 |
| chloromethyl | 12.4 | -29.8 |
| vinyl | 15.8 | -24.3 |
| methoxy | 18.5 | -19.7 |
| hydroxymethyl | 25.9 | -16.8 |
| fluoro | 27.3 | -12.1 |